Calculated reactions, lowest barriers found (gas phase, electronic energies; products apart; closed-shell steps only; machine-learned potential)

**CC[C@]1(C(C)C)C[C@@H]1C**

| product | barrier (kcal/mol) | reaction energy (kcal/mol) |
|---|---|---|
| C/C=C/C(CC)C(C)C | 69.6 ± 2.0 | -7.0 ± 0.4 |
| C/C=C(\CCC)C(C)C | 74.8 ± 2.0 | -7.5 ± 0.4 |
| C=CCC(CC)C(C)C | 75.5 ± 2.0 | -4.0 ± 0.4 |
| C=C(C)C(CC)C(C)C | 75.9 ± 2.0 | -6.8 ± 0.4 |

**CC(C)OCCN(C)C**

| product | barrier (kcal/mol) | reaction energy (kcal/mol) |
|---|---|---|
| C=CC.CN(C)CCO | 69.8 ± 0.6 | +15.7 ± 0.6 |